Easiest reactions found, calculated (gas phase, no zero-point energy; products apart, ions in contact; closed-shell steps only; machine-learned potential)

reaction, barrier, reaction energy (kcal/mol)
C/N=C/NC(C)(N)O >> CC(N)=O.CNC=N  18 ± 1  1 ± 1
C/N=C/NC(C)(N)O >> CC(=N)O.CNC=N  34 ± 1  12 ± 1
C/N=C/NC(C)(N)O >> C/N=C/NC(C)=O.N  42 ± 1  0 ± 1
C/N=C/NC(C)(N)O >> C/N=C/N=C(/C)N.O  44 ± 1  8 ± 1
C/N=C/NC(C)(N)O >> C/N=C/NC(C)=N.O  49 ± 1  12 ± 1
CCC(CC)=C(C)S >> CCC(CC)C(C)=S  49 ± 1  -2 ± 1
CCC(CC)=C(C)S >> C.CCC(=C=S)CC  100 ± 1  21 ± 1
CCC(CC)=C(C)S >> CC/C(C)=C(/S)CC  105 ± 1  0 ± 1
C/C([O-])=C\C=O >> C=C([O-])/C=C\O  31 ± 1  27 ± 1
C/C([O-])=C\C=O >> [CH-]=COC(C)=O  64 ± 1  54 ± 1
C/C([O-])=C\C=O >> CC([O-])=C=CO  67 ± 1  42 ± 1
C/C([O-])=C\C=O >> CC(O)=C=C[O-]  68 ± 1  43 ± 1
C/C([O-])=C\C=O >> CC(=O)/C=[C-]/O  73 ± 1  42 ± 1
C/C([O-])=C\C=O >> CC(=O)/C=[C-]\O  76 ± 1  42 ± 1
C/C([O-])=C\C=O >> C#C.CC(=O)[O-]  83 ± 1  27 ± 1
CC1=CC(Cl)=C=CC1(C)CS >> C=S.Cc1ccc(Cl)cc1C  27 ± 1  -49 ± 1
CC1=CC(Cl)=C=CC1(C)CS >> C#C/C(Cl)=C\C(C)=C(/C)CS  30 ± 1  -6 ± 1
CC1=CC(Cl)=C=CC1(C)CS >> C[C@H]1C=C(Cl)C#C[C@@]1(C)CS  50 ± 1  18 ± 1
CSC(Cl)(C#N)CON >> C=S.N=C=C(Cl)CON  56 ± 1  50 ± 1
CSC(Cl)(C#N)CON >> CSC1(Cl)CONC1=N  65 ± 1  -7 ± 1
CSC(Cl)(C#N)CON >> C=O.CSC(Cl)=C=NN  70 ± 2  25 ± 1
CSC(Cl)(C#N)CON >> NOCC1(Cl)[C]NCS1  79 ± 1  29 ± 1
[O-]B(O)C(Cl)CCO >> OB(O)C1CCO1.[Cl-]  23 ± 1  -3 ± 1
[O-]B(O)C(Cl)CCO >> C=CB(O)O.C=O.[Cl-]  32 ± 1  5 ± 1
[O-]B(O)C(Cl)CCO >> OCCC(Cl)=[B-](O)O  35 ± 1  29 ± 1
[O-]B(O)C(Cl)CCO >> O=B[O-].OCCCCl  43 ± 1  -9 ± 1
[O-]B(O)C(Cl)CCO >> OC/C=C\B(O)O.[Cl-]  46 ± 1  -11 ± 1
C[C@]1(Cl)O[C@@H]2N[C@@H]21 >> C/C(Cl)=C\NC=O  37 ± 1  -47 ± 1
CON1CNCC=C1N=S >> C=O.S=NC1=NCNCC1  35 ± 2  -23 ± 2
CON1CNCC=C1N=S >> CO.S=NC1=NCNC=C1  47 ± 2  -24 ± 2